Calculated reactions (gas phase, no zero-point energy; closed-shell steps only; from a machine-learned potential)

**F/C=C(/Cl)[C@@]12C[C@@H](CP1)O2**
1. C=C(PCC=O)/C(Cl)=C\F; Ea = 41.6 ± 2.1 kcal/mol
2. OC1CP=C(/C(Cl)=C\F)C1; Ea = 50.4 ± 0.8 kcal/mol
3. C=CCPC(=O)/C(Cl)=C\F; Ea = 55.3 ± 2.1 kcal/mol
4. OC1(/C(Cl)=C\F)CC=CP1; Ea = 67.8 ± 0.7 kcal/mol
5. OC1C=C(/C(Cl)=C\F)PC1; Ea = 82.2 ± 0.7 kcal/mol

**C[C@@H]1N[C@H](N)O[C@@H]2CN12**
1. C[C@H](NC=N)N1C[C@H]1O; Ea = 44.5 ± 0.6 kcal/mol
2. C/C=N/[C@H](N)O[C@@H]1CN1; Ea = 68.1 ± 0.6 kcal/mol

**CC(Oc1ccccc1)O[N+](=O)[O-]**
1. C=COc1ccccc1.O=[N+]([O-])O; Ea = 37.4 ± 0.9 kcal/mol
2. CC(=O)Oc1ccccc1.O=NO; Ea = 43.4 ± 0.9 kcal/mol
3. CC=O.O=[N+]([O-])Oc1ccccc1; Ea = 45.6 ± 0.9 kcal/mol

**C=C(C)CCO[N+](=O)[O-]**
1. CC12CCON(OC1)O2; Ea = 38.4 ± 0.6 kcal/mol
2. C=C(C)CC=O.O=NO; Ea = 45.4 ± 0.7 kcal/mol
3. C=CC(=C)C.O=[N+]([O-])O; Ea = 50.8 ± 0.6 kcal/mol
4. CC1(CCON=O)CO1; Ea = 58.1 ± 2.1 kcal/mol

**O=[N+]([O-])OCCS**
1. O=CCS.O=NO; Ea = 45.6 ± 0.5 kcal/mol
2. O=[N+]([O-])SCCO; Ea = 46.5 ± 0.7 kcal/mol
3. [O-][N+]1(O)OCCS1; Ea = 47.2 ± 0.5 kcal/mol
4. C=CS.O=[N+]([O-])O; Ea = 50.0 ± 0.5 kcal/mol
5. ON1OCCSO1; Ea = 50.7 ± 0.5 kcal/mol
6. O=[N+]([O-])[SH]1CCO1; Ea = 56.0 ± 0.5 kcal/mol
7. O=NOCC[SH]=O; Ea = 59.4 ± 0.6 kcal/mol

**CC(O[N+](=O)[O-])c1ccncc1**
1. CC(=O)c1ccncc1.O=NO; Ea = 44.2 ± 0.9 kcal/mol
2. C=Cc1ccncc1.O=[N+]([O-])O; Ea = 46.4 ± 0.8 kcal/mol
3. C1=CC=[N+]=CC=1.CC=O.O=N[O-]; Ea = 66.5 ± 2.2 kcal/mol

**O=[N+]([O-])OCCCF**
1. O=CCCF.O=NO; Ea = 46.3 ± 0.6 kcal/mol
2. C=CCF.O=[N+]([O-])O; Ea = 50.6 ± 0.6 kcal/mol

**CC(O[N+](=O)[O-])c1ccc(C(F)(F)F)cc1**
1. CC(=O)c1ccc(C(F)(F)F)cc1.O=NO; Ea = 43.8 ± 1.2 kcal/mol

**CC(CCO)O[N+](=O)[O-]**
1. CC(=O)CCO.O=NO; Ea = 47.3 ± 0.7 kcal/mol
2. C/C=C/CO.O=[N+]([O-])O; Ea = 47.4 ± 0.6 kcal/mol

**C=CCC(C)O[N+](=O)[O-]**
1. C=CCC(C)=O.O=NO; Ea = 45.4 ± 0.7 kcal/mol
2. C=C/C=C/C.O=[N+]([O-])O; Ea = 46.2 ± 0.6 kcal/mol
3. C=CCC=C.O=[N+]([O-])O; Ea = 47.1 ± 0.6 kcal/mol

**CCC(C)O[N+](=O)[O-]**
1. CCC(C)=O.O=NO; Ea = 45.7 ± 0.6 kcal/mol
2. C/C=C/C.O=[N+]([O-])O; Ea = 46.8 ± 0.6 kcal/mol
3. C=CCC.O=[N+]([O-])O; Ea = 47.0 ± 0.6 kcal/mol

**O=[N+]([O-])OCCC1CC1**
1. O=CCC1CC1.O=NO; Ea = 45.9 ± 0.7 kcal/mol
2. C=CC1CC1.O=[N+]([O-])O; Ea = 49.7 ± 0.6 kcal/mol
3. [O-][N+]1(O)OCCC12CC2; Ea = 80.2 ± 2.1 kcal/mol